Loss of methane: 10 computed examples (gas phase, no zero-point energy; products apart, ions in contact; closed-shell steps only; ±0.6 kcal/mol)

reaction energy, barrier in kcal/mol
CS(=O)C(C)(O)C#N>>C.CS(=O)C(=O)C#N  25  97
C[C@H]1C=CN[C@@H]1C>>C.CC1C=CC=N1  11  80
C[C@]1(O)CCC[C@@H]1[SiH3]>>C.O=C1CCCC1[SiH3]  3  85
C#CCC(C)(O)C#N>>C.C#CCC(=O)C#N  18  96
CC(O)(C#N)CCl>>C.N#CC(=O)CCl  19  108
CC(O)(Br)C#N>>C.N#CC(=O)Br  14  95
C=CC(C=[N+](C)C)C(C)(C)C>>C.C=CC(C=[N+](C)C)=C(C)C  11  77
CC(=O)NCC(=O)/C=C\CF>>C.O=C=NCC(=O)/C=C\CF  17  89
CCC(C)(C#CO)/C=C\O>>C.CC/C(C#CO)=C\C=O  9  65
C=CC(=O)CNC(C)=O>>C.C=CC(=O)CN=C=O  18  89